Easiest reactions found, calculated (gas phase, electronic energies; relative to separate molecules; from a machine-learned potential, ±0.8 kcal/mol)

**COC(=O)C1=CC1.c1c[nH]cn1**
1. COC(=O)[C@H]1C[C@@H]1n1ccnc1; barrier 43.8 kcal/mol; ΔE -50.1 kcal/mol  (addition)
2. O=C(OCC1C=NCN1)C1=CC1; barrier 72.8 kcal/mol; ΔE 4.4 kcal/mol  (addition)
3. COC(=O)C1=C[C@H]1[C@H]1N=CCN1; barrier 78.8 kcal/mol; ΔE 0.6 kcal/mol  (addition)

* * *

**C=P(C)(C)C.CC1=CC1**
1. CC12CC1P(C)(C)(C)C2; barrier 15.2 kcal/mol; ΔE -34.8 kcal/mol  ([2+2] cycloaddition)